[4+2] cycloaddition: 6 computed examples (electronic energies, gas phase; relative to separate molecules; closed-shell steps only; ±3 kJ/mol)

(barrier; kJ/mol)
OC1C=CC=N1.S/C=C1/NP1>>O[C@H]1[C@H]2C=CN1[C@H](S)[C@@]21NP1  73
OC1C=CC=N1.S/C=C1/NP1>>O[C@H]1[C@@H]2C=CN1[C@H](S)[C@@]21NP1  80
C=C/C=C(\C)S.N/N=C(\O)S>>C[C@]1(S)C=CC[C@@](O)(S)N1N  157
OC/C=C/NBr.S=C1C=NC1>>OC[C@H]1SC2=CN(C2)[C@@H]1NBr  172
C=C1C=CC=N1.Cc1c(F)soc1=O>>CC1=C(F)SO[C@]12CC1=N[C@@H](C=C1)O2  265
C=C1C=CC=N1.Cc1c(F)soc1=O>>CC1=C(F)SO[C@]12CC1=C[C@H](C=N1)O2  289